Computed reactant, transition state and product (gas phase, no zero-point energy; ±0.6 kcal/mol)

NCN=C=S.O=N[O-] → NC/N=C(/[S-])ON=O (addition)

Start (Å)
C 0.8 0.1 -0.6
N 0.7 1.3 0.1
C 0.9 2.1 0.9
S 1.2 3.3 2.0
N 0.9 -1.1 0.2
H -0.0 -0.0 -1.3
H 1.7 0.2 -1.2
H -0.1 -1.3 0.5
H 1.5 -1.0 1.0
O -1.9 -1.5 0.5
N -2.2 -1.0 -0.6
O -3.4 -1.1 -1.0

Saddle point (Å), 12 kcal/mol above the start
C 0.9 -0.4 -0.8
N 1.1 0.8 0.0
C 0.2 1.4 0.8
S -0.0 2.6 1.8
N 0.8 -1.6 0.0
H 0.0 -0.3 -1.4
H 1.8 -0.4 -1.4
H -0.0 -1.5 0.6
H 1.6 -1.6 0.7
O -1.3 0.3 0.8
N -2.1 0.7 -0.2
O -3.1 0.0 -0.2

Product (Å), 9 kcal/mol from the start
C 0.9 -0.5 -0.7
N 1.1 0.8 0.1
C 0.0 1.2 0.6
S -0.1 2.6 1.6
N 0.9 -1.7 0.1
H 0.1 -0.5 -1.3
H 1.8 -0.5 -1.4
H 0.1 -1.7 0.7
H 1.7 -1.7 0.7
O -1.2 0.4 0.5
N -2.2 1.0 -0.1
O -3.2 0.4 -0.2

Changing bonds at start, saddle and product (Å; atoms numbered as listed): C3-O10 4.62, 1.88, 1.49


C=CCCN=C=S.[OH-] → C=CCC/N=C(\O)[S-] (addition)

Start (Å)
C 0.2 -0.4 -1.2
N 1.5 -0.9 -0.7
C 2.5 -1.2 -0.2
S 3.9 -1.7 0.5
C -0.2 0.9 -0.6
C -0.6 0.7 0.9
C -0.0 1.4 1.9
H -0.6 -1.1 -1.0
H 0.4 -0.3 -2.3
H 0.6 1.6 -0.6
H -1.0 1.2 -1.1
H -1.4 -0.0 1.0
H 0.8 2.1 1.7
H -0.4 1.2 2.9
O -2.3 -1.4 -0.4
H -2.9 -2.1 -0.6

Saddle point (Å), 5 kcal/mol above the start
C 0.0 -0.2 -1.5
N 1.3 -0.7 -1.0
C 1.6 -1.6 -0.2
S 2.3 -2.6 0.7
C -0.3 1.1 -0.7
C -0.5 0.8 0.8
C -0.1 1.7 1.7
H -0.7 -0.9 -1.3
H 0.2 0.1 -2.5
H 0.4 1.9 -0.9
H -1.3 1.4 -1.1
H -0.9 -0.2 1.0
H 0.4 2.6 1.5
H -0.2 1.4 2.8
O -1.0 -2.1 0.2
H -0.7 -2.9 0.6

Product (Å), -30 kcal/mol from the start
C -0.1 -0.1 -1.5
N 1.2 -0.6 -1.0
C 1.2 -1.6 -0.2
S 2.6 -2.4 0.6
C -0.5 1.1 -0.7
C -0.8 0.9 0.7
C -0.2 1.5 1.7
H -0.9 -0.9 -1.4
H 0.0 0.1 -2.5
H 0.3 1.9 -0.8
H -1.4 1.5 -1.2
H -1.5 0.1 0.9
H 0.6 2.2 1.5
H -0.4 1.3 2.8
O -0.0 -2.2 0.2
H 0.3 -2.9 0.8

Bond lengths, start to saddle to product (Å; atoms in order): C3-O15 4.74, 2.60, 1.40


N=C(N)C(O)(F)NCO → F.N=C(N)C(=O)NCO (loss of hydrogen fluoride)

Start (Å)
N 1.3 0.2 2.1
C 1.3 0.2 0.9
N 2.2 0.8 -0.0
C 0.1 -0.5 0.3
O -1.0 -0.5 1.1
F 0.5 -1.9 0.2
N -0.2 -0.1 -1.0
C -1.6 -0.3 -1.4
O -2.4 0.8 -1.0
H 2.1 0.8 2.5
H 1.7 1.1 -0.9
H 2.9 1.4 0.3
H -0.6 -0.3 2.0
H 0.4 -0.6 -1.7
H -2.0 -1.2 -1.0
H -1.7 -0.3 -2.5
H -2.5 0.7 -0.1

Saddle point (Å), 32 kcal/mol above the start
N 1.5 0.5 2.1
C 1.3 0.5 0.8
N 2.2 0.8 -0.2
C -0.1 -0.0 0.4
O -1.1 -0.0 1.2
F 0.1 -1.9 1.0
N -0.3 -0.0 -0.9
C -1.6 -0.5 -1.4
O -2.6 0.4 -1.2
H 2.5 0.8 2.3
H 1.8 1.5 -0.9
H 3.1 1.0 0.1
H -0.8 -1.0 1.6
H 0.5 -0.1 -1.5
H -1.8 -1.5 -0.9
H -1.5 -0.7 -2.5
H -2.7 0.5 -0.2

Product (Å), -10 kcal/mol from the start
N 1.9 -0.6 1.6
C 1.4 0.1 0.7
N 1.9 1.2 0.0
C 0.0 -0.3 0.1
O -0.9 -0.7 0.8
F -1.0 0.1 3.3
N -0.1 -0.3 -1.2
C -1.4 -0.6 -1.8
O -2.4 0.3 -1.5
H 2.8 -0.2 1.9
H 1.2 1.9 -0.3
H 2.7 1.6 0.5
H -0.9 -0.3 2.5
H 0.7 0.1 -1.8
H -1.6 -1.6 -1.5
H -1.2 -0.6 -2.9
H -2.6 0.1 -0.6

Bond lengths, start to saddle to product (Å; atoms in order): C4-F6 1.40, 1.99, 3.40; O5-H13 0.97, 1.06, 1.71; F6-H13 2.60, 1.40, 0.94